Lowest calculated barriers found (electronic energies, gas phase; reactants and products apart; from a machine-learned potential)

CC1=C(CBr)N=CC1

| product | reaction energy (kcal/mol) | barrier (kcal/mol) |
|---|---|---|
| CC1=CCN=C1CBr | -3 ± 1 | 27 ± 1 |
| CC1C=CN=C1CBr | +2 ± 1 | 30 ± 1 |
| Br.C=C1CC=NC1=C | +22 ± 1 | 40 ± 1 |
| Br.C=C1N=CC=C1C | +15 ± 1 | 47 ± 1 |
| C=C1CCN=C1CBr | +3 ± 1 | 79 ± 1 |

C=C/C=C/OC.CC(=C=O)B(O)O

| product | reaction energy (kcal/mol) | barrier (kcal/mol) |
|---|---|---|
| CO[C@H]1C=CCC(=O)[C@]1(C)B(O)O | -36 ± 1 | 31 ± 1 |
| C/C=C\C(OC)OB(O)C(C)=C=O | -11 ± 1 | 42 ± 1 |
| C=CCC(OC)OB(O)C(C)=C=O | -13 ± 1 | 47 ± 1 |
| C=C=CC(OC)O/C=C(/C)B(O)O | +10 ± 1 | 56 ± 1 |

C=CN(C)CO.COCC(=O)S

| product | reaction energy (kcal/mol) | barrier (kcal/mol) |
|---|---|---|
| COCC(=S)OC(C)N(C)CO | -10 ± 1 | 18 ± 1 |

CC(=O)C[C@]12C[C@@]1(C)S2

| product | reaction energy (kcal/mol) | barrier (kcal/mol) |
|---|---|---|
| C=C(C)C(=S)CC(C)=O | -25 ± 1 | 35 ± 1 |
| C=C(CC(C)=O)C(C)=S | -26 ± 1 | 36 ± 1 |
| CC(=O)/C=C1\CC1(C)S | -3 ± 1 | 59 ± 1 |

CSNC=O.N#CC=C1C=C1

| product | reaction energy (kcal/mol) | barrier (kcal/mol) |
|---|---|---|
| CS/N=C\OC1C=C1CC#N | -5 ± 1 | 41 ± 1 |
| CSNC(=O)C1C=C1CC#N | -28 ± 1 | 53 ± 1 |

C=C(C)C(C)=C=O.CS

| product | reaction energy (kcal/mol) | barrier (kcal/mol) |
|---|---|---|
| CC(C)=C(C)C(=O)CS | -24 ± 1 | 53 ± 1 |

Cn1nccc1N.NC1=NS1

| product | reaction energy (kcal/mol) | barrier (kcal/mol) |
|---|---|---|
| CN1N=CC(/N=C(/N)[S-])C1=[NH2+] | -30 ± 1 | 27 ± 2 |
| Cn1nccc1NC1=NS1.N | +1 ± 1 | 48 ± 1 |
| CN1C(N)=CCN1N1SC1=N | +37 ± 1 | 54 ± 1 |

C=C(C(=N)S)[C@]1(OC)C[C@H]1C

| product | reaction energy (kcal/mol) | barrier (kcal/mol) |
|---|---|---|
| CO[C@@]1([C@]2(C)SC2=N)C[C@H]1C | +2 ± 1 | 50 ± 1 |
| CO[C@@]1([C@@]2(C)SC2=N)C[C@H]1C | +5 ± 1 | 52 ± 2 |
| C=CC/C(OC)=C(/C)C(=N)S | -5 ± 1 | 55 ± 1 |
| CO[C@@]1([C@H]2CNC2=S)C[C@H]1C | -3 ± 1 | 61 ± 2 |
| C=C[C@]1(OC)C[C@H]1C.N=C=S | +8 ± 1 | 61 ± 2 |
| C=C(C)/C(OC)=C(\C)C(=N)S | -8 ± 1 | 61 ± 2 |